Isomers, calculated energies in kcal/mol (gas phase, electronic energies; best shapes found; ±0.5 kcal/mol)

N#CC1=CSCC1 < C/C=C(/C#N)C=S < N#CC1(C=S)CC1 < C=CC(C#N)C=S
0.0, 17.7, 25.2, 26.9

---

C=CB(C)/C(=C\C)OC < C/[O+]=C1/[B-](C)=CCC1C < C=CC(=[O+]\C)/[B-](C)=C/C
0.0, 2.9, 24.4

---

CNC#CC=S < CN=C=C=CS < C/N=C/C1=CS1 < CNC1=C=CS1
0.0, 2.9, 13.2, 34.8

---

C[C@@H]1CN=C(S)C[C@@H]1S < C[C@@H]1C=N[C@H](S)C[C@@H]1S < C[C@@H]1CN2S[C@@H]2C[C@@H]1S < C[C@@H]1CN=[S+][CH-]C[C@@H]1S
0.0, 7.2, 25.3, 37.0